Calculated barriers (electronic energies, gas phase; relative to separate molecules)

reaction, barrier (kJ/mol)
C=CCPC=C.CCSC=C=S -> C=CPC[C@H]1CC(=S)[C@H]1SCC | 70 ± 4
C1=COCOC=1.N=CC(O)Br -> N=C[C@H](O)C1=COCO[C@@H]1Br | 60 ± 3
C=C(Cl)SCS -> C=S.CC(=S)Cl | 133 ± 2
C=C(Cl)SCS -> C=C(S)Cl.C=S | 206 ± 2
C=C(Cl)SCS -> C=C=S.C=S.Cl | 206 ± 2
C=C(Cl)SCS -> C#CSCS.Cl | 210 ± 2
C=C(Cl)SCS -> Cl.[C]1CSCS1 | 215 ± 2
C=CC1CN(C)C1(C)C -> C=C(C)N(C)C/C=C\C | 210 ± 3
C=CC1CN(C)C1(C)C -> C=C(C)N(C)C/C=C/C | 216 ± 3
C=CC1CN(C)C1(C)C -> C=CC(CNC)C(=C)C | 274 ± 3
C=CC1CN(C)C1(C)C -> C=CC=C.CN=C(C)C | 287 ± 9
N=C=C=C=C(Cl)CCO -> C=C(Cl)C=C=C=N.C=O | 198 ± 3
N=C=C=C=C(Cl)CCO -> N=CC#C/C(Cl)=C\CO | 246 ± 3
N=C=C=C=C(Cl)CCO -> N=C1C#CC(Cl)CCO1 | 252 ± 3
N=C=C=C=C(Cl)CCO -> OCCC(Cl)=C=C1C=N1 | 255 ± 3
N=C=C=C=C(Cl)CCO -> N=C=C=C1OCCC1Cl | 270 ± 3
N=C=C=C=C(Cl)CCO -> N=CC#C[C@]1(Cl)C[C@H]1O | 272 ± 3
N=C=C=C=C(Cl)CCO -> C=CC(Cl)=C=C=C=N.O | 292 ± 3
N=C=C=C=C(Cl)CCO -> C=O.CC(Cl)=C=C=C=N | 395 ± 3
CC1=C(O)N(C)CS1 -> CC1=C([O-])[NH+](C)CS1 | 172 ± 2
CC1=C(O)N(C)CS1 -> CC1SCN(C)C1=O | 204 ± 2
CC1=C(O)N(C)CS1 -> C=C1SCN(C)C1=O.[H][H] | 233 ± 2
CC1=C(O)N(C)CS1 -> CC1SC=[N+](C)[C-]1O | 269 ± 2
C=C=C=C(C)C(C)CC -> C/C=C/C.C=CC#CC | 219 ± 2
C=C=C=C(C)C(C)CC -> C=CC#CC.C=CCC | 227 ± 2
C=C=C=C(C)C(C)CC -> C=C=C1[C@H](C)[C@@H](C)[C@@H]1C | 306 ± 9
C=C=C=C(C)C(C)CC -> CC#CC1(C)[C@H](C)[C@H]1C | 312 ± 2
C=C=C=C(C)C(C)CC -> CC#C[C@]1(C)C[C@@H]1CC | 316 ± 2
C=CNC(C)(PO)C1C=C1 -> C=CN[C@]1(C)[C@H]2C[C@H]2P1O | 115 ± 3
C=CNC(C)(PO)C1C=C1 -> C=C(PO)C1C=C1.CC=N | 242 ± 3
C=CNC(C)(PO)C1C=C1 -> CC(PO)=C1C=C1.CC=N | 261 ± 3
ON1N=C(Br)N1.S=CC1=CS1 -> ON1N=C(Br)N1C1S/C1=C/S | 63 ± 3
C=C1CCN(S)OC1=O -> C=C(CCN=S)C(=O)O | 177 ± 3
C=C1CCN(S)OC1=O -> C=C(C/C=N/S)C(=O)O | 192 ± 3
C=C1CCN(S)OC1=O -> C=C(CCN=O)C(=O)S | 242 ± 3
BC(C)N=C=C(CC)NC -> CCBN=C=C(CC)NC | 119 ± 9
BC(C)N=C=C(CC)NC -> BC(C)/N=C/C(CC)=N/C | 199 ± 3
CB1CC(F)=C=C2OCC12 -> C=CB(C)CC(F)=C=C=O | 136 ± 3
CB1CC(F)=C=C2OCC12 -> CB1CC(F)=C=C=CCO1 | 156 ± 3
CB1CC(F)=C=C2OCC12 -> C=O.CB1C=C=C=C(F)C1 | 210 ± 9